Isomers, calculated energies in kcal/mol (gas phase, no zero-point energy; best shapes found; ±0.6 kcal/mol)

| isomer | energy |
|---|---|
| FCC1CN1N1CC1 | 0.0 |
| FC[C-]1CN1[NH+]1CC1 | 62.5 |
| FCC1C[NH+]1N1[CH-]C1 | 69.3 |